Loss of carbon monoxide, calculated barrier and reaction energy (gas phase, electronic energies; products apart; closed-shell steps only; ±0.6 kcal/mol)

barrier, reaction energy in kcal/mol
- O=CC(=O)OCBr → O[C]OCBr.[C-]#[O+]: 62.6, 39.0
- C=CBC(=O)O/N=C/CC=O → C=CBO/N=C/CC=O.[C-]#[O+]: 10.7, -24.8
- CCSC(N)/C(C=O)=N\C → CCSC(N)[C]NC.[C-]#[O+]: 57.7, 36.1
- C=C1CC(F)(NN)C1=O → C=CC/C(F)=N/N.[C-]#[O+]: 72.9, -9.9
- O=COC1CN1 → OC1CN1.[C-]#[O+]: 68.5, 8.5
- C=C=NC(=O)C(=O)F → N#CCC(=O)F.[C-]#[O+]: 34.3, -26.6